Calculated reaction energies (electronic energies, gas phase; reactants and products apart; closed-shell steps only)

reactant: COCCC=[C:1]=O.C[S+](C)[CH2-:2]
product: COCC/C=[C:1](/[O-])[CH2:2][S+](C)C
bonds: formed C1–C2
reaction energy: -112 ± 3 kJ/mol

reactant: C[N:1]1C2SC(=[CH:3]2)[O:2]1
product: C[N:1]1[C@H]2SC(=[O:2])[C@H:3]21
bonds: broken N1–O2; formed N1–C3
reaction energy: -499 ± 9 kJ/mol

reactant: C[C@:1]1([F:2])OCC2=C[SiH2]O[C@@H:3]21
product: C[C:1]1=[C:3]2O[SiH2]C=C2CO1.[FH:2]
bonds: broken C1–F2, C3–H4; formed F2–H4
reaction energy: 50 ± 3 kJ/mol

reactant: F[C@@:2]1([CH3:1])OCC2=[CH:3][SiH2]O[C@@H:4]21
product: F[C:2](OCC1=[CH:4]O[SiH2][CH2:3]1)=[CH2:1]
bonds: broken C1–H5, C2–C4; formed C3–H5
reaction energy: 79 ± 3 kJ/mol

reactant: C[C@@:1]1([F:2])[C@H]2O[SiH2]C=C2[CH2:4][O:3]1
product: C[C:1](C1O[SiH2]C=C1[CH2:4][F:2])=[O:3]
bonds: broken C1–F2, O3–C4; formed F2–C4
reaction energy: -2 ± 3 kJ/mol

reactant: C[C@:1]1(F)OCC2=C[SiH2:2]O[C@@H:3]21
product: C[CH:1](F)OCc1c[siH:2]o[cH:3]1
bonds: broken C1–C3, Si2–H4; formed C1–H4
reaction energy: 123 ± 3 kJ/mol

reactant: CC1=C([NH2:1])[C@@H:2](C)[C@@H](N)CC1
product: CC1=C([NH3+:1])[C-:2](C)C(N)CC1
bonds: broken C2–H3; formed N1–H3
reaction energy: 295 ± 3 kJ/mol

reactant: CC(F)[C:2](Cl)=[CH2:1].CC(OC=N)[SH:3]
product: C[C@@H](F)[C@@H:2](Cl)[CH2:1][S:3][C@H](C)OC=N
bonds: broken S3–H4; formed C1–S3, C2–H4
reaction energy: -83 ± 4 kJ/mol

reactant: C[C:1](C)([CH3:2])[O:3]C(Cl)=[O:4]
product: C[C:1](C)=[CH2:2].ClC(=[O:3])[OH:4]
bonds: broken C1–O3, C2–H5; formed O4–H5
reaction energy: 80 ± 2 kJ/mol

reactant: CC(C)(O[C:2](=O)[Cl:3])[CH3:1]
product: CC1(C)O[C:2](=O)[CH2:1]1.[ClH:3]
bonds: broken C1–H4, C2–Cl3; formed C1–C2, Cl3–H4
reaction energy: 56 ± 2 kJ/mol

reactant: CC(C)(O[C:2](Cl)=[O:3])[CH3:1]
product: CC1(C)O[C:2](Cl)([OH:3])[CH2:1]1
bonds: broken C1–H4; formed C1–C2, O3–H4
reaction energy: 78 ± 2 kJ/mol